Calculated reactions, lowest barriers found (gas phase, no zero-point energy; relative to separate molecules; products apart, ions in contact; ±3 kJ/mol)

From CC1(Br)OCO1.CSC1=COC1

| product | barrier (kJ/mol) | reaction energy (kJ/mol) |
|---|---|---|
| CSC1=C[O+](COC(C)=O)C1.[Br-] | 112 | 0 |
| CS/C(=C/[C@@H]1O[C@](C)(Br)O1)CO | 330 | -175 |

From CCC(C)(CC(C)(C)Br)OC

| product | barrier (kJ/mol) | reaction energy (kJ/mol) |
|---|---|---|
| Br.C=C(C)CC(C)(CC)OC | 192 | 84 |
| C/C=C(/C)CC(C)(C)Br.CO | 276 | 59 |

From CC/C=C\C=O.c1cc[nH]c1

| product | barrier (kJ/mol) | reaction energy (kJ/mol) |
|---|---|---|
| C/C=C/[C@H](C=O)[C@@H]1CC=CN1 | 187 | 3 |
| CC[C@H](C=C=O)[C@H]1CC=CN1 | 192 | 7 |
| CC/C=C\COC1C=CN=C1 | 312 | 90 |
| O=C/C=C\CCC1C=CCN1 | 315 | 21 |